Calculated relative energies of isomers, kJ/mol (gas phase, no zero-point energy; best shapes found; ±2 kJ/mol)

| isomer | energy |
|---|---|
| CS[C@H]1C=N[C@H](C)C1 | 0 |
| CSN1C=CCC1C | 57 |
| CC/C=C\C=N\SC | 84 |
| C=CCC/C=N/SC | 104 |

| isomer | energy |
|---|---|
| CC[C@H](/C=C/N)[C@@H](C)O | 0 |
| CC[C@H](CC=N)[C@@H](C)O | 3 |
| CC[C@H](/[C-]=C/[NH3+])[C@@H](C)O | 301 |